Computed reactions, easiest found (electronic energies, gas phase; products apart; closed-shell steps only)

CN(O)SS

| product | barrier (kcal/mol) | reaction energy (kcal/mol) | kind |
|---|---|---|---|
| CN=S=S.O | 35.2 ± 0.3 | -15.9 ± 0.4 | loss of water |


CCCOC(Cl)(C=N)OC

| product | barrier (kcal/mol) | reaction energy (kcal/mol) | kind |
|---|---|---|---|
| C#N.CCCO[C]OC.Cl | 50.4 ± 0.7 | 48.1 ± 0.7 |  |
| C=O.CCCO/C(Cl)=C/N | 58.8 ± 0.7 | 18.5 ± 0.7 | loss of formaldehyde |


C/N=C(/C)C/N=C/N=N

| product | barrier (kcal/mol) | reaction energy (kcal/mol) | kind |
|---|---|---|---|
| N#N.[CH]NC/C(C)=N\C | 27.4 ± 0.6 | -13.1 ± 0.6 | loss of nitrogen |


N[C@H](O)[C@@](O)(Cl)CO

| product | barrier (kcal/mol) | reaction energy (kcal/mol) | kind |
|---|---|---|---|
| N.O=CC(O)(Cl)CO | 42.0 ± 0.6 | 17.2 ± 0.6 | loss of ammonia |
| Cl.NC(O)C(=O)CO | 43.7 ± 0.6 | 13.8 ± 0.6 | loss of hydrogen chloride |
| Cl.NC(=O)C(O)CO | 50.9 ± 0.6 | -2.0 ± 0.6 | loss of hydrogen chloride |
| N=CC(O)(Cl)CO.O | 68.1 ± 0.6 | 19.0 ± 0.6 | loss of water |
| NC=O.OCC(O)Cl | 79.9 ± 0.6 | 8.7 ± 0.6 |  |


CC[C@H](C=N)[C@H](C)C(C)C

| product | barrier (kcal/mol) | reaction energy (kcal/mol) | kind |
|---|---|---|---|
| C=CC(C)C.CC/C=C/N | 63.9 ± 0.7 | 24.8 ± 0.7 |  |
| C#N.CCCC(C)C(C)C | 104.1 ± 0.7 | 8.8 ± 0.7 | loss of hydrogen cyanide |


NC1CON=CN1CF

| product | barrier (kcal/mol) | reaction energy (kcal/mol) | kind |
|---|---|---|---|
| NC1CON[C]N1CF | 66.7 ± 0.6 | 25.6 ± 0.6 | [1,2] hydrogen shift |
| C=CN.O=N/C=N/CF | 66.7 ± 0.7 | 48.4 ± 2.1 | retro-[4+2] cycloaddition |
| N=CCO/N=C\NCF | 72.5 ± 0.7 | 11.4 ± 0.6 |  |
| N=CCON/C=N/CF | 73.1 ± 0.6 | 22.8 ± 0.7 |  |
| N=C1OCC(N)N1CF | 92.6 ± 0.7 | -41.2 ± 0.6 |  |
| N[C@H]1[C@H](O)N=CN1CF | 92.7 ± 0.6 | -36.2 ± 0.6 |  |